Calculated reactions (gas phase, no zero-point energy; relative to separate molecules; from a machine-learned potential)

reaction, barrier (kcal/mol)
CC(CC(F)F)OC(=O)Cc1ccncc1>>C=CCC(F)F.O=C(O)Cc1ccncc1  52.0 ± 1.1
CC(CC(F)F)OC(=O)Cc1ccncc1>>C/C=C/C(F)F.O=C(O)Cc1ccncc1  67.0 ± 1.1
CC(CC(F)F)OC(=O)Cc1ccncc1>>CC(O)CC(F)F.O=C=Cc1ccncc1  74.3 ± 1.1
CC#CC(N)C(=S)N(C)C>>Cc1cc(N)c(N(C)C)s1  52.1 ± 0.7
CC#CC(N)C(=S)N(C)C>>C=C=[C-]C([NH3+])C(=S)N(C)C  54.9 ± 0.7
CC#CC(N)C(=S)N(C)C>>CC1=C=CC(N)(N(C)C)S1  62.3 ± 0.7
CC#CC(N)C(=S)N(C)C>>C=NC.CC#CC(N)C=S  84.3 ± 0.7
[OH2+]CC1CO1>>C1C2C[O+]12.O  12.9 ± 0.2
[OH2+]CC1CO1>>OC/C=C\[OH2+]  55.6 ± 0.2
[OH2+]CC1CO1>>[H][H].[OH+]=CC1CO1  63.3 ± 0.2
CC(C)OC(=O)CC(C)(C)C>>C=CC.CC(C)(C)CC(=O)O  51.4 ± 0.4
CC(C)OC(=O)CC(C)(C)C>>CC(C)(C)C=C=O.CC(C)O  83.7 ± 0.5
CC(C)OC(=O)CC(C)(C)C>>CC(=O)CC(C)(C)C.CC=O  96.7 ± 0.5
CC(C)OC(=O)CC(C)(C)C>>C=C(C)C.CC(=O)OC(C)C  102.0 ± 0.5
C=CC(=N)SC.C[C@@H]1C[C@@H](S)O1>>CS/C(N)=C/C[C@@]1(S)C[C@@H](C)O1  45.5 ± 0.9
C=CC(=N)SC.C[C@@H]1C[C@@H](S)O1>>CSC(=N)[C@H](C)S[C@@H]1C[C@@H](C)O1  45.9 ± 2.2
C=CC(=N)SC.C[C@@H]1C[C@@H](S)O1>>CSC(=N)CCS[C@@H]1C[C@@H](C)O1  56.2 ± 2.2
CC(C)CC(=O)OC(C)CCN>>C/C=C\CN.CC(C)CC(=O)O  52.1 ± 0.8
C#CO/C(=C\C)C(=S)OC>>CC=C=C(OC)SC=C=O  33.1 ± 0.7
C#CO/C(=C\C)C(=S)OC>>C/C=C(\C=C=O)C(=S)OC  58.7 ± 2.1
C#CO/C(=C\C)C(=S)OC>>COC(=S)[C@@]12O[C][C@@H]1[C@@H]2C  60.4 ± 0.7
C#CO/C(=C\C)C(=S)OC>>C#CO/C(C=C)=C(/S)OC  63.8 ± 0.7
C#CO/C(=C\C)C(=S)OC>>COC1=C2OC(=CC2C)S1  84.2 ± 2.1
C=C1CN(O)N1C(N)(Cl)CO>>C=C1CN(O)N1C(=[NH2+])CO.[Cl-]  18.6 ± 0.8
C=C1CN(O)N1C(N)(Cl)CO>>C=C(CN=O)NC(N)(Cl)CO  45.2 ± 0.8